[R]C(N)(O)CB(O)O (loss of ammonia): calculated barriers for 5 substituents R (gas phase, electronic energies; products apart; lowest routes found; machine-learned potential, ±3 kJ/mol)

R = 2-thienyl: NC(O)(CB(O)O)c1cccs1 → N.O=C(CB(O)O)c1cccs1

| R | barrier (kJ/mol) | reaction energy (kJ/mol) |
|---|---|---|
| carboxymethyl | 155 | 48 |
| carbamoyl | 158 | 38 |
| tert-butyl | 163 | 27 |
| 2-thienyl | 163 | 21 |
| H | 177 | 46 |